[R]C(=O)CC(=O)B(O)O ([1,3] hydrogen shift): computed barriers against R (electronic energies, gas phase; closed-shell steps only; lowest routes found; machine-learned potential, ±0.03 eV)

R = trifluoromethyl: O=C(CC(=O)C(F)(F)F)B(O)O → O=C(/C=C(/O)B(O)O)C(F)(F)F

barrier relative to R = H, reaction energy (eV)
trifluoromethyl: -0.05, -0.28
dihydroxyboryl: -0.01, 0.13
H: 0.00, 0.08
methyl: 0.04, -0.03
acetoxy: 0.24, 0.28
(R = H: 2.61 eV)